Calculated reactions, lowest barriers found (gas phase, electronic energies)

product, reaction energy, barrier (kJ/mol)

**CN(N)C1CN1**
[CH2-]/[NH+]=C/N(C)N	103 ± 2	176 ± 2  (ring opening)
CC(=N)N(C)N	-125 ± 2	263 ± 9